Calculated relative energies of isomers, eV (gas phase, no zero-point energy; best shapes found; ±0.03 eV)

N=CC(F)SC=O < N/C=C(/F)SC=O < OC1NC=C(F)S1 < N/C=C(/F)OC=S < N=C[C-](F)/[S+]=C\O
0.00, 0.03, 0.12, 0.58, 2.09

---

ClC[C@]12C=C(Br)OC[C@H]1S2 < O=C[C@H](S)[C@@H](C#CBr)CCl < SC1COC(Br)=C=C1CCl
0.00, 1.27, 1.87

---

NC1=CC(F)=NC(O)C1 < N=C1CC(F)=NC(O)C1 < C=C1CC(F)=NC(O)N1 < CC(=N)C/C(F)=N\C=O < CC(O)/N=C(/F)CC#N < N=C(F)CC(=N)CC=O < N[C@]12CC(O)=N[C@@]1(F)C2
0.00, 0.18, 0.42, 0.48, 0.55, 0.59, 0.82

---

C/C=C(/N)C(C)Cl < C[C@H]1[C@H](C)C1(N)Cl < C[C-]1[C@H](C)[C@@]1([NH3+])Cl
0.00, 0.36, 3.50

---

NCN=C=CCN=C=O < C#CN1CNCNC1=O < C#CN(CN)C(=O)N=C
0.00, 0.11, 0.88

---

CNP(C)CN < C=P(C)(N)NC < C[PH]1(CN)CN1
0.00, 0.10, 2.07